Computed activation energies (gas phase, electronic energies; relative to separate molecules; ±0.5 kcal/mol)

**O=CO.OCCCl**

| product | barrier (kcal/mol) |
|---|---|
| OC(O)OCCCl | 37.9 |
| O.O=COCCCl | 42.7 |
| OC(O)C(O)CCl | 83.8 |

---

**O=CO.SCCl**

| product | barrier (kcal/mol) |
|---|---|
| OC(O)SCCl | 36.0 |
| O.O=CSCCl | 40.8 |
| OC(O)C(S)Cl | 76.0 |
| O.O=CC(S)Cl | 76.8 |
| OC(S)OCCl | 81.8 |